Loss of methanol, calculated (gas phase, no zero-point energy; products apart; closed-shell steps only; from a machine-learned potential)

(reaction energy, barrier; kJ/mol)
COC(O)(Br)Cc1ccncc1>>CO.O=C(Br)Cc1ccncc1  +37 ± 4  181 ± 4
CC#C[C@H](C)[C@H](N)OC>>CC#C/C(C)=C\N.CO  +51 ± 3  242 ± 3
COC(C)(O)F>>C=C(O)F.CO  +138 ± 2  323 ± 2
C=CCCC(O)OC>>C=CCCC=O.CO  +64 ± 1  195 ± 1
COC(C)(O)[SiH3]>>CC(O)=[SiH2].CO  +158 ± 2  267 ± 2
CCCC(O)OC>>CC/C=C\O.CO  +96 ± 1  303 ± 1